[1,2] shift of a group, calculated barrier and reaction energy (gas phase, no zero-point energy; closed-shell steps only; machine-learned potential)

barrier, reaction energy in kcal/mol
C[C@@H]1S[C@]1(P)C=O>>CC1S[PH2]=C1C=O  50.1 ± 2.1  15.1 ± 0.5
CON(CO)PF>>CO[PH](F)=NCO  45.1 ± 0.7  -51.6 ± 0.5
C/C(=C/c1ccc(C)cc1)[N+](=O)[O-]>>C/C(=C/c1ccc(C)cc1)ON=O  51.6 ± 0.9  -2.4 ± 0.9
C/C(=C\S(C)=O)CF>>CSO/C=C(\C)CF  61.7 ± 0.6  -0.6 ± 0.6
CCOC(Cl)=C=C(C)C>>CCO[C]C(Cl)=C(C)C  50.4 ± 0.7  31.2 ± 0.6
C=C(C)[N+](=O)[O-]>>C=C(C)ON=O  58.1 ± 0.5  1.2 ± 0.4